Calculated relative energies of isomers, kJ/mol (electronic energies, gas phase; best shapes found)

C=C(OC)/C(C)=C/C#N < C=C1OCC1(C)CC#N < C[C@@]12CO[C@]1(C)[C@@H]2C#N < C=C1OCC1(C)C=C=N < C#CC(C)(C=C=N)CO < C#COC/C(C)=C\C=N
0, 21 ± 3, 71 ± 3, 133 ± 3, 175 ± 3, 208 ± 3

CCC1NOC(C)=C(C=O)O1 < C=C(O/N=C/CC)C(=O)CO < C=C(O/N=C\CC)C(=O)CO < C=C(O/N=C/CC)/C(O)=C\O < C=C1ONC(CC)O/C1=C/O < C=C(ON/C=C\C)/C(O)=C\O < C=C=C(C=O)OC(CC)NO
0, 20 ± 3, 22 ± 3, 64 ± 3, 69 ± 3, 119 ± 3, 145 ± 3

C=CCC(=O)SP < C=C1CC(SP)O1 < C1[C@@H]2O[C@]13C[PH2]3S2
0, 98 ± 2, 352 ± 2

C/N=C\COC(C)(C)F < CN1CC1OC(C)(C)F < C=CN(C)OC(C)(C)F
0, 41 ± 3, 115 ± 3

C=C1CCCC1CC < C=CC/C(C)=C/CC < C/C=C\[C@@]1(C)C[C@H]1C < CC[C@@H]1C[C@H]2C[C@@]12C
0, 67 ± 1, 87 ± 1, 107 ± 1

C/N=C/C=C(\C)Cl < C=C(Cl)/C=C/NC < C=C(Cl)C/C=N/C < C=C(Cl)/C=C\NC < CNC1C=C(Cl)C1
0, 10 ± 2, 20 ± 2, 22 ± 2, 75 ± 2